Easiest reactions found, calculated (gas phase, no zero-point energy; reactants and products apart; closed-shell steps only)

# N#COC1=C=CN=C1
- N#COC1=C2C=NC21: energy change 41 ± 2 kcal/mol, barrier 41 ± 2 kcal/mol
- N#COC1=CN=C=C1: energy change -4 ± 2 kcal/mol, barrier 60 ± 2 kcal/mol
- N#COc1c#c[nH]c1: energy change 14 ± 2 kcal/mol, barrier 63 ± 2 kcal/mol

# CC1BO1.OC1(Cl)NCO1
- CC1[OH+][BH-]1Cl.O=C1NCO1: energy change -35 ± 1 kcal/mol, barrier -7 ± 1 kcal/mol
- CCOBOC1(Cl)NCO1: energy change -67 ± 1 kcal/mol, barrier 20 ± 1 kcal/mol

# NN1[C@H]2ON[C@]1(Br)S2
- NN1C(Br)=[NH+]OC1[S-]: energy change 6 ± 1 kcal/mol, barrier 18 ± 1 kcal/mol
- NN(C=S)/C(Br)=[NH+]\[O-]: energy change -9 ± 1 kcal/mol, barrier 24 ± 1 kcal/mol
- NN1C(=S)NOC1Br: energy change -35 ± 1 kcal/mol, barrier 34 ± 1 kcal/mol
- NN(C=O)C(=S)NBr: energy change -49 ± 1 kcal/mol, barrier 40 ± 2 kcal/mol
- N=NC=O.NC(=S)Br: energy change -41 ± 1 kcal/mol, barrier 67 ± 1 kcal/mol

# O=C1NCCSC1O
- O[C@]12NCCS[C@H]1O2: energy change 30 ± 1 kcal/mol, barrier 43 ± 1 kcal/mol
- OC1=NCCSC1O: energy change 12 ± 1 kcal/mol, barrier 47 ± 1 kcal/mol
- O=CC(=O)NCCS: energy change 8 ± 1 kcal/mol, barrier 51 ± 1 kcal/mol
- C=CSC(O)C(=N)O: energy change 26 ± 1 kcal/mol, barrier 76 ± 1 kcal/mol
- O/C=C(\O)NCC=S: energy change 43 ± 1 kcal/mol, barrier 76 ± 1 kcal/mol

# CC(NC=O)NCN
- C=N.CC(N)NC=O: energy change 18 ± 1 kcal/mol, barrier 58 ± 1 kcal/mol

# C=C[C@]12C[C@H]1[C@H]2F
- C/C=C1\C=CC1F: energy change -14 ± 1 kcal/mol, barrier 63 ± 1 kcal/mol
- C=CC1=CCC1F: energy change -17 ± 1 kcal/mol, barrier 64 ± 1 kcal/mol

# C=C(O/C(C)=N/C)SC
- C=C(SC)N(C)C(C)=O: energy change -19 ± 1 kcal/mol, barrier 41 ± 1 kcal/mol
- C#CSC.CNC(C)=O: energy change 12 ± 1 kcal/mol, barrier 47 ± 1 kcal/mol

# N[SiH2]C1=CC(N=O)C1=O
- N[SiH2]C(=C=O)/C=C\N=O: energy change -20 ± 1 kcal/mol, barrier 13 ± 1 kcal/mol
- N[SiH2]C(=C=O)/C=C/N=O: energy change -18 ± 1 kcal/mol, barrier 17 ± 1 kcal/mol
- N[SiH2]C1=C/C(=N/O)C1=O: energy change -16 ± 1 kcal/mol, barrier 53 ± 1 kcal/mol

# CSC#CC(=O)CS
- CSC#CC1(O)CS1: energy change 11 ± 1 kcal/mol, barrier 34 ± 1 kcal/mol
- CS[C]C1SCC1=O: energy change 24 ± 1 kcal/mol, barrier 39 ± 1 kcal/mol
- C=S.CSC=C=C=O: energy change 25 ± 1 kcal/mol, barrier 40 ± 1 kcal/mol
- CSC1=CC(=O)CS1: energy change -42 ± 1 kcal/mol, barrier 58 ± 1 kcal/mol
- CC(=C=S)C(=O)CS: energy change -21 ± 1 kcal/mol, barrier 63 ± 1 kcal/mol
- OC(=C=C1CS1)CS: energy change 14 ± 1 kcal/mol, barrier 70 ± 1 kcal/mol
- C=S.CSC#CC=O: energy change 32 ± 1 kcal/mol, barrier 110 ± 1 kcal/mol

# CC(O)(CN)N/N=C\S
- C/C(CN)=N\N=C/S.O: energy change 12 ± 1 kcal/mol, barrier 54 ± 1 kcal/mol
- CC1(CN)NN=CO1.S: energy change 10 ± 1 kcal/mol, barrier 63 ± 1 kcal/mol

# C[C@H](N)[C@@]1(C)C[C@@H](F)C1
- C[C@H](N)[C@@]1(C)C=CC1.F: energy change 20 ± 1 kcal/mol, barrier 67 ± 1 kcal/mol
- C[C@H](N)[C@]1(C)C=CC1.F: energy change 20 ± 1 kcal/mol, barrier 67 ± 1 kcal/mol
- C=C(C)C(C)N.C=CF: energy change 24 ± 1 kcal/mol, barrier 69 ± 2 kcal/mol
- CC=N.C[C@@H]1C[C@@H](F)C1: energy change 20 ± 1 kcal/mol, barrier 101 ± 1 kcal/mol

# C=CCC(N)=O.CC/C(O)=N\O
- CCC(=O)N(O)C(C)CC(N)=O: energy change -33 ± 1 kcal/mol, barrier 25 ± 1 kcal/mol
- C=C/C=C(/N)OC(O)(CC)NO: energy change 13 ± 1 kcal/mol, barrier 39 ± 1 kcal/mol
- C=CC[C@](N)(O)[C@](O)(CC)N=O: energy change 19 ± 1 kcal/mol, barrier 44 ± 1 kcal/mol